Calculated reactions, lowest barriers found (gas phase, electronic energies; reactants and products apart; from a machine-learned potential, ±0.6 kcal/mol)

reactant: CS(=O)(=O)CC#N.Cl
product: CS(=O)(=O)CC(=N)Cl
reaction energy: -6.1 kcal/mol
barrier: 40.0 kcal/mol

reactant: CS(=O)(=O)CC#N.Cl
product: CS(=O)O.N#CCCl
reaction energy: 12.6 kcal/mol
barrier: 65.9 kcal/mol

* * *

reactant: BO.N#CCC(F)(F)F
product: B/N=C(\O)CC(F)(F)F
reaction energy: -2.5 kcal/mol
barrier: 28.8 kcal/mol

* * *

reactant: C[C@@H]1C(=C=C(N)N)[C@@H]1Cl
product: CC(C#CC(=N)N)CCl
reaction energy: -29.1 kcal/mol
barrier: 35.1 kcal/mol

reactant: C[C@@H]1C(=C=C(N)N)[C@@H]1Cl
product: C=CC(Cl)C#CC(N)N
reaction energy: -6.1 kcal/mol
barrier: 42.7 kcal/mol

reactant: C[C@@H]1C(=C=C(N)N)[C@@H]1Cl
product: C[C@@H]1C(=C=C([NH-])[NH3+])[C@@H]1Cl
reaction energy: 41.1 kcal/mol
barrier: 54.4 kcal/mol

reactant: C[C@@H]1C(=C=C(N)N)[C@@H]1Cl
product: C[C@H]1[C@@H](Cl)C#CC1(N)N
reaction energy: 29.9 kcal/mol
barrier: 60.9 kcal/mol

* * *

reactant: CN.N#CCC(N)=O
product: CN.N#CCC(=N)O
reaction energy: 12.3 kcal/mol
barrier: 16.0 kcal/mol

reactant: CN.N#CCC(N)=O
product: CNC(=N)CC(N)=O
reaction energy: -17.1 kcal/mol
barrier: 45.0 kcal/mol